Easiest reactions found, calculated (electronic energies, gas phase; reactants and products apart; closed-shell steps only; machine-learned potential)

Reactant: COC(=O)OCC(C)(C)C.P
Product: COC(O)(P)OCC(C)(C)C
Barrier: 57.1 ± 0.8 kcal/mol
Reaction energy: 11.9 ± 0.8 kcal/mol

Reactant: COC(=O)OCC(C)(C)C.P
Product: CC(C)(C)CO.COC(=O)P
Barrier: 66.5 ± 0.8 kcal/mol
Reaction energy: 8.7 ± 0.8 kcal/mol

Reactant: COC(=O)OCC(C)(C)C.P
Product: CC(C)(C)COC(=O)P.CO
Barrier: 67.5 ± 0.8 kcal/mol
Reaction energy: 8.6 ± 0.8 kcal/mol

Reactant: COC(=O)OCC(C)(C)C.P
Product: COC(OP)OCC(C)(C)C
Barrier: 69.9 ± 0.8 kcal/mol
Reaction energy: 6.3 ± 0.8 kcal/mol

Reactant: COC(=O)OCC(C)(C)C.P
Product: CC(C)(C)COC=O.COP
Barrier: 76.1 ± 0.8 kcal/mol
Reaction energy: 3.9 ± 0.8 kcal/mol

Reactant: COC(=O)OCC(C)(C)C.P
Product: CC(C)(C)COP.COC=O
Barrier: 76.1 ± 0.8 kcal/mol
Reaction energy: 3.0 ± 0.8 kcal/mol

Reactant: COC(=O)OCC(C)(C)C.P
Product: C.CC(C)(C)COC(=O)OP
Barrier: 84.1 ± 0.8 kcal/mol
Reaction energy: -16.3 ± 0.8 kcal/mol

* * *

Reactant: COC(=O)OC.P
Product: COC(O)(P)OC
Barrier: 57.6 ± 0.5 kcal/mol
Reaction energy: 13.0 ± 0.5 kcal/mol

Reactant: COC(=O)OC.P
Product: CO.COC(=O)P
Barrier: 67.2 ± 0.5 kcal/mol
Reaction energy: 8.6 ± 0.5 kcal/mol

Reactant: COC(=O)OC.P
Product: COC(OC)OP
Barrier: 70.2 ± 0.5 kcal/mol
Reaction energy: 6.8 ± 0.5 kcal/mol

Reactant: COC(=O)OC.P
Product: COC=O.COP
Barrier: 75.9 ± 0.6 kcal/mol
Reaction energy: 3.6 ± 0.5 kcal/mol

Reactant: COC(=O)OC.P
Product: C.COC(=O)OP
Barrier: 83.5 ± 0.5 kcal/mol
Reaction energy: -16.2 ± 0.5 kcal/mol

* * *

Reactant: COC(=O)OCOC(C)=O.P
Product: COC(=O)OCOC(C)OP
Barrier: 68.3 ± 0.8 kcal/mol
Reaction energy: -2.5 ± 0.8 kcal/mol

Reactant: COC(=O)OCOC(C)=O.P
Product: CC(=O)OCOC(=O)P.CO
Barrier: 69.1 ± 0.8 kcal/mol
Reaction energy: 9.1 ± 0.8 kcal/mol

Reactant: COC(=O)OCOC(C)=O.P
Product: COC(OP)OCOC(C)=O
Barrier: 70.5 ± 0.8 kcal/mol
Reaction energy: 4.7 ± 0.8 kcal/mol

Reactant: COC(=O)OCOC(C)=O.P
Product: CC(=O)OCO.COC(=O)P
Barrier: 70.8 ± 0.8 kcal/mol
Reaction energy: 1.0 ± 0.8 kcal/mol

Reactant: COC(=O)OCOC(C)=O.P
Product: CC=O.COC(=O)OCOP
Barrier: 75.5 ± 0.8 kcal/mol
Reaction energy: 10.4 ± 0.8 kcal/mol

* * *

Reactant: COC(=O)OC.O=P(O)(O)O
Product: COC(O)(OC)OP(=O)(O)O
Barrier: 25.0 ± 0.8 kcal/mol
Reaction energy: 7.4 ± 0.8 kcal/mol

Reactant: COC(=O)OC.O=P(O)(O)O
Product: COC(=O)OCP(O)(O)(O)O
Barrier: 58.1 ± 0.8 kcal/mol
Reaction energy: 22.2 ± 0.8 kcal/mol

Reactant: COC(=O)OC.O=P(O)(O)O
Product: COC(=O)O.COP(=O)(O)O
Barrier: 61.0 ± 0.8 kcal/mol
Reaction energy: 0.9 ± 0.8 kcal/mol

* * *

Reactant: C#CCOC(=O)OC.c1cc[nH]c1
Product: COC(=O)OC=C=CC1C=CNC1
Barrier: 43.4 ± 0.9 kcal/mol
Reaction energy: 0.2 ± 0.9 kcal/mol

Reactant: C#CCOC(=O)OC.c1cc[nH]c1
Product: C=C(COC(=O)OC)C1C=CN=C1
Barrier: 51.4 ± 0.9 kcal/mol
Reaction energy: -22.9 ± 0.9 kcal/mol

Reactant: C#CCOC(=O)OC.c1cc[nH]c1
Product: C=C(COC(=O)OC)n1cccc1
Barrier: 52.7 ± 0.9 kcal/mol
Reaction energy: -37.6 ± 0.9 kcal/mol

* * *

Reactant: COC(=O)OCC(F)F.c1cc[nH]c1
Product: COC(O)(OCC(F)F)n1cccc1
Barrier: 51.2 ± 1.0 kcal/mol
Reaction energy: 7.0 ± 1.0 kcal/mol

Reactant: COC(=O)OCC(F)F.c1cc[nH]c1
Product: CO[C@](O)(OCC(F)F)[C@H]1C=CN=C1
Barrier: 55.1 ± 1.0 kcal/mol
Reaction energy: 23.8 ± 1.0 kcal/mol

Reactant: COC(=O)OCC(F)F.c1cc[nH]c1
Product: COC(=O)n1cccc1.OCC(F)F
Barrier: 58.7 ± 1.0 kcal/mol
Reaction energy: 0.4 ± 1.0 kcal/mol

Reactant: COC(=O)OCC(F)F.c1cc[nH]c1
Product: COC(O)(OCC(F)F)c1cc[nH]c1
Barrier: 75.9 ± 1.0 kcal/mol
Reaction energy: 7.1 ± 1.0 kcal/mol

Reactant: COC(=O)OCC(F)F.c1cc[nH]c1
Product: COC(=O)OCC(F)(F)C1CC=CN1
Barrier: 82.9 ± 1.0 kcal/mol
Reaction energy: -1.7 ± 1.0 kcal/mol